Easiest reactions found, calculated (gas phase, no zero-point energy; products apart)

O=C(Br)C(Br)C#CBr

| product | reaction energy (kJ/mol) | barrier (kJ/mol) | kind |
|---|---|---|---|
| O=C(Br)C=C=C(Br)Br | -35 ± 2 | 201 ± 9 | [1,3] shift of a group |
| Br.O=C=C(Br)C#CBr | 115 ± 2 | 206 ± 2 | loss of hydrogen bromide |
| BrC1=C=CC(Br)(Br)O1 | 177 ± 2 | 258 ± 2 |  |
| Brc1cc(Br)c(Br)o1 | -104 ± 2 | 284 ± 2 |  |
| O=C(Br)C(Br)=C=CBr | -36 ± 2 | 287 ± 2 | [1,3] shift of a group |
| O/C(Br)=C(/Br)C#CBr | 50 ± 2 | 299 ± 2 | [1,3] hydrogen shift |
| O/C(Br)=C(\Br)C#CBr | 42 ± 2 | 301 ± 2 | [1,3] hydrogen shift |
| BrC1=C=C(Br)C(Br)O1 | 142 ± 2 | 309 ± 2 |  |

---

C=C=C1C=CNO1

| product | reaction energy (kJ/mol) | barrier (kJ/mol) | kind |
|---|---|---|---|
| C=C1C(=O)C1C=N | -76 ± 2 | 105 ± 9 | [3,3] sigmatropic shift |
| C=Cc1ccno1 | -202 ± 2 | 272 ± 2 | [1,5] hydrogen shift |

---

NC#CC=S

| product | reaction energy (kJ/mol) | barrier (kJ/mol) | kind |
|---|---|---|---|
| N=C=C=CS | 16 ± 2 | 166 ± 1 | [1,5] hydrogen shift |
| NC1=C=CS1 | 162 ± 1 | 210 ± 2 | ring closure (ring of 4) |
| N=CC1=CS1 | 61 ± 2 | 305 ± 2 |  |
| NC1=C2SC12 | 162 ± 2 | 325 ± 2 |  |
| N=C=C=C=S.[H][H] | 80 ± 2 | 327 ± 1 | loss of hydrogen |
| NC=C=C=S | -48 ± 2 | 335 ± 2 | [1,3] hydrogen shift |

---

C/N=C(C)/C=C(/F)NCS

| product | reaction energy (kJ/mol) | barrier (kJ/mol) | kind |
|---|---|---|---|
| CN/C(C)=C\C(F)=N\CS | -30 ± 3 | 18 ± 3 | [1,5] hydrogen shift |
| C/N=C(C)/C=C(\N)F.C=S | 87 ± 3 | 175 ± 3 |  |